Computed activation energies (electronic energies, gas phase; machine-learned potential)

reactant: C=C1COC=C=C1SCCN
product: C=C1COC=CC1=S.C=CN
barrier: 1.34 ± 0.09 eV

reactant: C=C1COC=C=C1SCCN
product: C#CC(=C=C)SCCN.C=O
barrier: 2.22 ± 0.03 eV

reactant: C=C1COC=C=C1SCCN
product: C#CC(SCCN)C(=C)C=O
barrier: 2.63 ± 0.03 eV